Lowest calculated barriers found (gas phase, electronic energies; products apart; from a machine-learned potential)

{"reactant": "N[C@H]1CO[C@](O)(F)C1=O", "reactions_ev": [{"product": "F.NC1COC(=O)C1=O", "reaction_energy": 0.14, "barrier": 1.41, "error": 0.03, "type": "loss of hydrogen fluoride"}, {"product": "NC(CO)C(=O)C(=O)F", "reaction_energy": 0.05, "barrier": 1.99, "error": 0.03}, {"product": "NC1=C([O-])C(O)(F)[OH+]C1", "reaction_energy": 2.42, "barrier": 3.12, "error": 0.03, "type": "hydrogen shift"}]}

---

{"reactant": "CO[C@H]1C[C@@H](C)[Si@@H](S)O1", "reactions_ev": [{"product": "CCCC(OC)O[SiH]=S", "reaction_energy": 0.52, "barrier": 2.23, "error": 0.03}, {"product": "COCCC(C)[Si](=O)S", "reaction_energy": 0.84, "barrier": 2.93, "error": 0.03}, {"product": "C[C@@H]1CC[O+](C)[Si@@]1([O-])S", "reaction_energy": 0.1, "barrier": 2.94, "error": 0.03}, {"product": "CO/C=C/[C@@H](C)[Si@H](O)S", "reaction_energy": 0.52, "barrier": 2.96, "error": 0.03}, {"product": "CO.C[C@@H]1C=CO[Si@@H]1S", "reaction_energy": 1.02, "barrier": 3.06, "error": 0.03, "type": "loss of methanol"}, {"product": "C=CCC(OC)O[SiH2]S", "reaction_energy": 1.12, "barrier": 3.79, "error": 0.09}, {"product": "CC[C@@H]1C[C@H](O)O[Si@@H]1S", "reaction_energy": -0.39, "barrier": 4.63, "error": 0.03}]}

---

{"reactant": "C=NC(Br)CCS", "reactions_ev": [{"product": "BrC1CCSCN1", "reaction_energy": -0.62, "barrier": 1.79, "error": 0.02}, {"product": "C/N=C/Br.C=CS", "reaction_energy": 1.16, "barrier": 2.52, "error": 0.02}, {"product": "SC/C=C\\NCBr", "reaction_energy": 0.0, "barrier": 3.13, "error": 0.02}, {"product": "C=CC(Br)N=C.S", "reaction_energy": 0.98, "barrier": 3.43, "error": 0.02, "type": "loss of hydrogen sulfide"}, {"product": "S[C@H]1CN[C@H](Br)C1", "reaction_energy": -0.66, "barrier": 4.11, "error": 0.02}]}

---

{"reactant": "CC(C)(S)C(C)(F)Cl", "reactions_ev": [{"product": "CC(F)(S)C(C)(C)Cl", "reaction_energy": 0.06, "barrier": 2.11, "error": 0.03}, {"product": "C=C(F)C(C)(C)S.Cl", "reaction_energy": 0.92, "barrier": 2.14, "error": 0.02, "type": "loss of hydrogen chloride"}, {"product": "CC(=S)C(C)(C)F.Cl", "reaction_energy": 0.6, "barrier": 2.55, "error": 0.02, "type": "loss of hydrogen chloride"}, {"product": "C=C(Cl)C(C)(C)S.F", "reaction_energy": 0.77, "barrier": 2.7, "error": 0.02, "type": "loss of hydrogen fluoride"}, {"product": "C=C(C)C(C)(F)Cl.S", "reaction_energy": 0.94, "barrier": 3.16, "error": 0.09, "type": "loss of hydrogen sulfide"}, {"product": "CC(C)=S.CC(F)Cl", "reaction_energy": 0.94, "barrier": 3.72, "error": 0.02}]}